Calculated barriers for different R in [R]C1C=CC=CC1=O (ring opening) (electronic energies, gas phase; lowest routes found; machine-learned potential)

R = difluoromethyl: O=C1C=CC=CC1C(F)F → O=C=C/C=C\C=C\C(F)F

barrier, reaction energy (kJ/mol)
- mercapto  162 ± 2  97 ± 2
- methyl  157 ± 1  102 ± 1
- methoxymethyl  166 ± 2  106 ± 2
- 2-hydroxyethyl  174 ± 2  115 ± 2
- carbamoyl  157 ± 3  101 ± 3
- hydroxy  153 ± 1  93 ± 1
- trifluoromethoxy  150 ± 4  83 ± 4
- fluoro  153 ± 2  85 ± 2
- formyl  150 ± 2  82 ± 2
- vinyl  140 ± 2  78 ± 2
- fluoromethyl  161 ± 3  104 ± 3
- ethyl  160 ± 2  104 ± 2
- difluoromethyl  165 ± 3  103 ± 3